Calculated start, saddle point and product (gas phase, electronic energies; from a machine-learned potential, ±0.019 eV)

O=C(F)C(O)F → F.O=CF.[C-]#[O+]

8
reactant, positions in Å
O 1.9 -0.0 0.6
C 0.9 -0.0 -0.1
F 0.9 -0.3 -1.4
C -0.5 0.3 0.4
O -1.4 -0.6 0.0
F -0.8 1.5 -0.1
H -0.5 0.4 1.5
H -1.3 -0.8 -0.9

8
transition state, 1.77 eV above the reactant
O 2.1 0.1 0.2
C 1.0 0.1 0.1
F 0.4 -0.9 -1.5
C -0.7 0.4 0.5
O -1.3 -0.5 -0.1
F -0.8 1.7 0.1
H -0.7 0.4 1.6
H -0.6 -0.8 -1.0

8
product, 0.03 eV relative to the reactant
O 3.0 -0.0 -0.0
C 2.0 0.1 0.4
F 0.1 -0.8 -2.1
C -1.3 0.4 0.8
O -1.4 -0.6 0.2
F -1.0 1.6 0.2
H -1.5 0.6 1.8
H -0.5 -0.8 -1.4

Changing bonds at start, saddle and product (Å; atoms numbered as listed): C2-F3 1.35, 1.98, 3.25; C2-C4 1.52, 1.70, 3.33; O5-H8 0.96, 1.25, 1.82; F3-H8 2.32, 1.09, 0.93